Calculated reactions, lowest barriers found (gas phase, electronic energies; products apart, ions in contact; closed-shell steps only)

C=NC[C@]1(C)C[C@@H]1C

| product | barrier (kcal/mol) | reaction energy (kcal/mol) |
|---|---|---|
| C=NCC/C(C)=C\C | 60.9 ± 0.6 | -7.0 ± 0.6 |
| C=C1CC1C.C=NC | 68.0 ± 0.6 | 36.5 ± 0.6 |
| C=N/C=C(/C)CCC | 76.9 ± 2.1 | -11.0 ± 0.6 |
| C[C@H]1C[C@]12CCNC2 | 96.8 ± 0.6 | -9.6 ± 0.6 |


C[C@H]1CS[C@@]2(S)O[C@@H]12

| product | barrier (kcal/mol) | reaction energy (kcal/mol) |
|---|---|---|
| C[C@H]1CSC(=S)[C@H]1O | 27.7 ± 0.6 | -25.1 ± 0.6 |
| C[C@@H](CS)[C@@H]1OC1=S | 47.7 ± 0.6 | 12.0 ± 0.6 |
| CC1COC(=S)SC1 | 61.9 ± 0.6 | -15.9 ± 0.6 |


COCC[N+]#N

| product | barrier (kcal/mol) | reaction energy (kcal/mol) |
|---|---|---|
| C/C=[O+]/C.N#N | 10.9 ± 0.5 | -37.5 ± 0.5 |
| C[O+]1CC1.N#N | 22.5 ± 0.4 | -9.0 ± 0.5 |
| C=C[N+]#N.CO | 41.8 ± 0.4 | 15.5 ± 0.4 |
| C/[O+]=C/CN=N | 51.4 ± 0.4 | 35.5 ± 0.4 |
| C=[O+]CCN=N | 54.1 ± 0.5 | 38.1 ± 0.4 |
| C[N+]1=NCCO1 | 81.1 ± 0.6 | 16.5 ± 0.4 |


N#[N+]CC1CC1

| product | barrier (kcal/mol) | reaction energy (kcal/mol) |
|---|---|---|
| C[C+]1CC1.N#N | 16.1 ± 0.4 | 2.8 ± 0.4 |


C[C@H](N)[C@@H](S)Br

| product | barrier (kcal/mol) | reaction energy (kcal/mol) |
|---|---|---|
| Br.CC(N)C=S | 39.8 ± 0.4 | 19.4 ± 0.5 |
| Br.C/C(N)=C/S | 44.4 ± 0.4 | 11.9 ± 0.5 |
| C[C@@H]1[NH2+][C@H]1S.[Br-] | 45.0 ± 0.5 | 19.9 ± 0.5 |
| CC([NH3+])[C-](S)Br | 62.2 ± 0.4 | 56.9 ± 0.4 |
| C=CC(S)Br.N | 76.3 ± 0.4 | 20.6 ± 0.4 |


CCOC(S)(SN=O)C(C)C

| product | barrier (kcal/mol) | reaction energy (kcal/mol) |
|---|---|---|
| CCOC(=S)C(C)C.[O-][NH+]=S | 16.7 ± 0.8 | 5.0 ± 0.8 |
| CCOC(=S)C(C)C.ON=S | 20.8 ± 0.8 | 6.8 ± 0.8 |
| CCOC(S)=C(C)C.ON=S | 38.5 ± 0.8 | 22.6 ± 0.8 |
| CCOC(=S)C(C)C.O=NS | 39.3 ± 0.8 | 3.4 ± 0.8 |


CCCC[C@]1(C)C[C@@H]1C

| product | barrier (kcal/mol) | reaction energy (kcal/mol) |
|---|---|---|
| C/C=C/C(C)CCCC | 68.8 ± 2.0 | -5.7 ± 0.4 |


C=NC(CC)(CO)C(=C)C

| product | barrier (kcal/mol) | reaction energy (kcal/mol) |
|---|---|---|
| C=NC(CC)=C(C)C.C=O | 46.5 ± 0.7 | 16.0 ± 0.7 |
| C=C(C)C1(CC)COCN1 | 56.5 ± 0.7 | -10.3 ± 0.7 |
| C=C.C=NC(CO)=C(C)C | 59.0 ± 0.7 | 22.5 ± 0.7 |
| C=C=C.CC/C(CO)=N\C | 69.2 ± 0.7 | 29.6 ± 0.7 |
| C=N[C@]1(CC)COC[C@@H]1C | 77.7 ± 0.7 | -9.7 ± 0.7 |
| C=NC(CC)C(=C)C.C=O | 90.9 ± 0.7 | 17.5 ± 0.7 |


C=C1C(=O)C(C)SC=C1CC

| product | barrier (kcal/mol) | reaction energy (kcal/mol) |
|---|---|---|
| C=CC(=O)C(=C)C(C=S)CC | 63.4 ± 0.8 | 27.1 ± 0.8 |
| C=C=C(C=S)CC.CC=C=O | 83.7 ± 0.8 | 60.4 ± 0.8 |
| CC1SC=C2CCCC2=C1O | 90.9 ± 0.8 | -4.8 ± 0.8 |


C#CC(C)SC(C)=O

| product | barrier (kcal/mol) | reaction energy (kcal/mol) |
|---|---|---|
| CC=C=COC(C)=S | 44.6 ± 0.6 | 13.5 ± 0.6 |
| C#CC=C.CC(O)=S | 54.0 ± 0.6 | 25.2 ± 0.6 |
| C#CC(C)S.C=C=O | 68.1 ± 0.6 | 35.1 ± 0.6 |
| C#CC(C)SC(=C)O | 70.2 ± 0.6 | 19.3 ± 0.6 |


COCCC(=N)CO

| product | barrier (kcal/mol) | reaction energy (kcal/mol) |
|---|---|---|
| C=O.COCCC=N | 97.8 ± 0.6 | 24.3 ± 0.6 |
| CCOC.N#CCO | 106.1 ± 0.6 | 11.7 ± 0.6 |


FP1C=COC(Br)C1

| product | barrier (kcal/mol) | reaction energy (kcal/mol) |
|---|---|---|
| Br.FP1C=COC=C1 | 41.8 ± 0.6 | 14.4 ± 0.6 |
| C=CBr.O=C/C=P/F | 43.6 ± 0.6 | 34.7 ± 0.6 |
| C=CBr.O=C/C=P\F | 46.2 ± 0.6 | 34.6 ± 0.6 |
| BrC1C=PC=CO1.F | 61.7 ± 0.6 | 35.9 ± 0.6 |
| C=COC(Br)/C=P\F | 69.1 ± 0.6 | 27.9 ± 0.6 |
| O=CCP(F)/C=C/Br | 69.6 ± 0.6 | 9.8 ± 0.6 |
| O=C[C@H]1[C@@H](Br)CP1F | 72.5 ± 2.1 | 4.4 ± 0.6 |
| O/C=C\P(F)/C=C/Br | 75.9 ± 0.6 | 14.2 ± 0.6 |